Isomers, calculated energies in kcal/mol (gas phase, no zero-point energy; best shapes found; machine-learned potential)

| isomer | energy |
|---|---|
| C=CCC=C=C=C=N | 0 |
| C=CCC#CC#CN | 1 ± 1 |
| C=C/C=C\C#C[C]N | 11 ± 1 |
| C=C1CC1=C=C=CN | 19 ± 1 |
| N[C]C#C[C@@]12C[C@@H]1C2 | 37 ± 1 |
| C=CCC1=C=C1[C]N | 47 ± 1 |

| isomer | energy |
|---|---|
| N#CCC(C=O)/C=C/[O-] | 0 |
| N#CCC([O-])/C=C/C=O | 7 ± 1 |
| C=C1[N-][C@H](C=O)[C@H]1C=O | 33 ± 1 |

| isomer | energy |
|---|---|
| N=CC(CO)C(=O)ON=O | 0 |
| O=NO[C@H]1NC(=O)[C@H]1CO | 0 |
| O=C1N[C@H]([N+](=O)[O-])[C@@H]1CO | 1 ± 1 |
| O=C1N/C(=[N+](\[O-])O)C1CO | 18 ± 1 |

| isomer | energy |
|---|---|
| N=CC1CC(CO)=C1Br | 0 |
| C=C1CONCC=C1Br | 22 ± 1 |
| BrC1=C2CONCC1C2 | 53 ± 1 |

| isomer | energy |
|---|---|
| O=C1CCC(O)N1 | 0 |
| CC1COC(=O)N1 | 0 |
| O=C1CC(O)CN1 | 5 ± 1 |
| NC1COC(=O)C1 | 9 ± 1 |
| CC(CO)N=C=O | 15 ± 1 |
| O=C1CC(CO)N1 | 24 ± 1 |
| OCC1CC(O)=N1 | 39 ± 1 |
| O[C@]12C[C@H](CO1)N2 | 48 ± 1 |
| OCC1C=C(O)N1 | 55 ± 1 |
| C=C([O-])/[NH+]=C/CO | 58 ± 1 |

| isomer | energy |
|---|---|
| PN1[SiH2]CCS1 | 0 |
| PN[SiH2]CC=S | 1 ± 1 |
| P=N[SiH2]CCS | 9 ± 1 |
| CC[SiH2][N+](=P)[S-] | 15 ± 1 |
| [SiH3]CCSN=P | 33 ± 1 |

| isomer | energy |
|---|---|
| COC1CNC1=O | 0 |
| COC1CN=C1O | 16 ± 1 |
| COC1CN1C=O | 17 ± 1 |
| COC(=C=O)CN | 23 ± 1 |
| COC1=C(O)NC1 | 32 ± 1 |

| isomer | energy |
|---|---|
| COC[C@H]1C(=O)N[C@H]1C#N | 0 |
| COC[C@H]1C(O)=N[C@H]1C#N | 15 ± 1 |
| COCC(=C=O)C(N)C#N | 16 ± 1 |
| CO/C=C/C(=O)NC=C=N | 21 ± 1 |
| COC[C@H]1C(=O)N2C(=N)[C@@H]12 | 46 ± 1 |

| isomer | energy |
|---|---|
| CC(=N)C(=O)N(C)N | 0 |
| C=C(N)C(=O)N(C)N | 1 ± 1 |
| C/C(N)=C(/[O-])[N+](C)=N | 25 ± 2 |
| CN(N)C1(O)CC1=N | 48 ± 1 |
| C=C1NC1(O)N(C)N | 49 ± 1 |

| isomer | energy |
|---|---|
| C=C1CC/C(=[O+]/COC(F)(F)F)O1 | 0 |
| C#CCC/C(O)=[O+]/COC(F)(F)F | 22 ± 1 |
| C=C=C[OH+]C(=C)OCOC(F)(F)F | 79 ± 1 |